Calculated reaction energies (gas phase, no zero-point energy; products apart)

Reactant: OC1(ON[SiH3])C=CC(Br)=N1
Product: NO[SiH3].O=C1C=CC(Br)=N1
Reaction energy: +1.2 ± 0.7 kcal/mol

Reactant: OC1(ON[SiH3])C=CC(Br)=N1
Product: OC12CC=C(Br)N1[SiH2]NO2
Reaction energy: -30.7 ± 0.7 kcal/mol

Reactant: OC1(ON[SiH3])C=CC(Br)=N1
Product: O=N[SiH3].OC1=CCC(Br)=N1
Reaction energy: +40.2 ± 2.1 kcal/mol

Reactant: OC1(ON[SiH3])C=CC(Br)=N1
Product: N[SiH2]OC1(O)C=CC(Br)=N1
Reaction energy: -83.9 ± 0.7 kcal/mol

Reactant: OC1(ON[SiH3])C=CC(Br)=N1
Product: OC1C=C(Br)N=C1ON[SiH3]
Reaction energy: +7.7 ± 0.7 kcal/mol

Reactant: OC1(ON[SiH3])C=CC(Br)=N1
Product: N=C(Br)/C=C\C(=O)ON[SiH3]
Reaction energy: -5.2 ± 0.7 kcal/mol